Calculated reactions (gas phase, no zero-point energy; products apart; ±0.4 kcal/mol)

C#C[CH:1]([NH2:2])[Br:3] → C#C[CH:1]=[NH:2].[BrH:3] (loss of hydrogen bromide): broken C1-Br3, N2-H4; formed Br3-H4; barrier 21.9 kcal/mol, ΔE = 16.8 kcal/mol

N[CH:2](C#[CH:1])[Br:3] → N[CH:2]=C=[CH:1][Br:3] ([1,3] shift of a group): broken C2-Br3; formed C1-Br3; barrier 32.4 kcal/mol, ΔE = -0.9 kcal/mol

BrC(C#[CH:1])[NH2:2] → BrC1[C-]=[CH:1][NH2+:2]1 (ring closure (ring of 4)): formed C1-N2; barrier 63.2 kcal/mol, ΔE = 59.5 kcal/mol

C#[C:1][CH:2](Br)[NH2:3] → Br[CH:2]=[NH:3].C#[CH:1] (loss of acetylene): broken C1-C2, N3-H4; formed C1-H4; barrier 81.2 kcal/mol, ΔE = 21.1 kcal/mol